Easiest reactions found, calculated (electronic energies, gas phase; products apart; closed-shell steps only; machine-learned potential, ±0.5 kcal/mol)

# NCOCC(O)O

| product | barrier (kcal/mol) | reaction energy (kcal/mol) |
|---|---|---|
| NCOCC=O.O | 46.7 | 13.3 |
| NCO/C=C\O.O | 71.6 | 17.0 |
| COCN.O=CO | 85.1 | 3.1 |

# C=C=C(F)/C(O)=C/CC

| product | barrier (kcal/mol) | reaction energy (kcal/mol) |
|---|---|---|
| C=C=C(F)C(=O)CCC | 64.1 | -8.4 |